Isomers, calculated energies in kcal/mol (gas phase, no zero-point energy; best shapes found; machine-learned potential)

C=CC(O)(O)CO  0.0
CC1OCC1(O)O  9.8 ± 0.3
C[C@H]1O[C@@]1(O)CO  12.2 ± 0.3

CC(=O)OCOCOC(F)(F)F  0.0
C[C@]1(O)OCO[C@H]1OC(F)(F)F  5.0 ± 0.8
C=C(O)OCOCOC(F)(F)F  28.8 ± 0.8